Isomers by computed energy, kJ/mol (gas phase, electronic energies; best shapes found; ±2 kJ/mol)

N#CC(O)(Cl)C=S < N#C[C@]1(Cl)O[C@@H]1S < N=C=C(Cl)OC=S < Cl[C@]12[C]NS[C@H]1O2
0, 58, 135, 205

---

CS/N=C1\C=NN(C)C1O < CSN(O)c1cnn(C)c1 < CSN([O-])C1=CN=[N+](C)C1
0, 81, 160